Lowest calculated barriers found (gas phase, no zero-point energy; relative to separate molecules; products apart, ions in contact; closed-shell steps only; from a machine-learned potential)

{"reactant": "C/C=C(\\S)OC.CCC/N=C\\Cl", "reactions_kcal_mol": [{"product": "CCCN(CCl)C(C)C(=S)OC", "reaction_energy": -28.5, "barrier": 44.2, "error": 2.2, "type": "addition"}]}
{"reactant": "NC1(N)NC(=O)C(=S)S1", "reactions_kcal_mol": [{"product": "NC1([NH3+])N=C([O-])C(=S)S1", "reaction_energy": 30.7, "barrier": 47.4, "error": 0.6, "type": "[1,3] hydrogen shift"}, {"product": "N=C(N)SC(=S)C(N)=O", "reaction_energy": 6.9, "barrier": 50.1, "error": 0.6}, {"product": "N=C([NH3+])NC(=O)C(=S)[S-]", "reaction_energy": 29.1, "barrier": 54.6, "error": 0.7}]}
{"reactant": "CC#C/C(C)=C/C(F)SC[SiH3]", "reactions_kcal_mol": [{"product": "CC=C=C(C)/C=C(\\F)SC[SiH3]", "reaction_energy": 0.7, "barrier": 81.1, "error": 0.8, "type": "[1,5] hydrogen shift"}]}
{"reactant": "CO[SiH2]C(C)(C)C(=O)OC=N", "reactions_kcal_mol": [{"product": "C#N.CO[SiH2]C(C)(C)C(=O)O", "reaction_energy": 4.2, "barrier": 26.4, "error": 0.8, "type": "loss of hydrogen cyanide"}, {"product": "CC(C)=C=O.CO[SiH2]NC=O", "reaction_energy": 4.4, "barrier": 46.5, "error": 0.8}, {"product": "C/[O+]=[Si-]/C(C)(C)C(=O)OCN", "reaction_energy": 15.7, "barrier": 60.7, "error": 0.8}, {"product": "CO[SiH]=C(C)C.N=COC=O", "reaction_energy": 53.2, "barrier": 75.7, "error": 0.8}, {"product": "CC1(C)[SiH2]OCC1(O)OC=N", "reaction_energy": 0.8, "barrier": 88.4, "error": 0.8}]}
{"reactant": "CNC(C)(CO)OC", "reactions_kcal_mol": [{"product": "C/N=C(/C)CO.CO", "reaction_energy": 19.3, "barrier": 60.6, "error": 0.6, "type": "loss of methanol"}, {"product": "CC(=O)CO.CNC", "reaction_energy": 6.1, "barrier": 66.6, "error": 0.6, "type": "loss of dimethylamine"}, {"product": "C=C(CO)OC.CN", "reaction_energy": 24.2, "barrier": 74.0, "error": 0.6, "type": "loss of methylamine"}, {"product": "C=O.CNC(C)OC", "reaction_energy": 22.8, "barrier": 101.5, "error": 0.6, "type": "loss of formaldehyde"}]}
{"reactant": "CC1(N)C(=C=O)N1O", "reactions_kcal_mol": [{"product": "C/C(N)=[N+](\\O)C#C[O-]", "reaction_energy": -6.5, "barrier": 21.5, "error": 0.6, "type": "ring opening"}, {"product": "CC(N)(O)N=C=C=O", "reaction_energy": -36.2, "barrier": 26.4, "error": 0.6}, {"product": "CC(=[NH2+])C(=C=O)[N-]O", "reaction_energy": -3.8, "barrier": 28.4, "error": 2.1, "type": "ring opening"}, {"product": "CC1(N)N=C1C(=O)O", "reaction_energy": -59.2, "barrier": 31.8, "error": 0.6, "type": "[1,3] shift of a group"}, {"product": "CC(N)(C=C=O)N=O", "reaction_energy": -21.2, "barrier": 37.6, "error": 2.1}]}
{"reactant": "N#CCC1C(=O)OC([O-])=C1N", "reactions_kcal_mol": [{"product": "N#CCC(=O)/C=C(/N)C(=O)[O-]", "reaction_energy": -8.6, "barrier": 27.7, "error": 0.8}, {"product": "N[C@@]12C[C@@H]1C(=O)OC2=O.[C-]#N", "reaction_energy": 16.5, "barrier": 48.2, "error": 0.8, "type": "loss of cyanide"}]}
{"reactant": "C=C=C(N)N=N.CNSC=O", "reactions_kcal_mol": [{"product": "C=C=C(N)NN.C=NSC=O", "reaction_energy": 2.7, "barrier": 38.7, "error": 0.8}]}